Lowest calculated barriers found (electronic energies, gas phase; products apart; closed-shell steps only)

product, barrier, reaction energy (kcal/mol)

# C[C@@H]1C(N)=N[C@@H](C)N(O)[C@H]1C
CC1=N[C@@H](C)[C@H](C)C(N)=N1.O	61 ± 1	-34 ± 1
CC[C@H](C)/C(N)=N\[C@@H](C)N=O	108 ± 1	25 ± 1


# C1=C[C@H]2[C@@H]1[C@@H]2[C@@H]1CO1
C1=CC(C2CO2)C=C1	29 ± 2	-46 ± 1
C1=C/C(=C\C2CO2)C1	62 ± 2	-19 ± 1
OC/C=C1\[C@H]2C=C[C@@H]12	71 ± 1	-1 ± 1


# N#CC1([SiH2]N)CCNC1
C=NCCC(=C=N)[SiH2]N	61 ± 1	32 ± 1
N#CC1=CNCC1.N[SiH3]	62 ± 1	24 ± 1
C=CNCC(=C=N)[SiH2]N	80 ± 1	32 ± 1
N#CC1CCNC1.N=[SiH2]	89 ± 1	53 ± 1
N=C1N2CCC1([SiH2]N)C2	97 ± 1	34 ± 1
C=NCC(C)(C#N)[SiH2]N	104 ± 1	11 ± 1


# OC/C(O)=C/Cl
OC1(CCl)CO1	64 ± 1	10 ± 1
O=C(CO)CCl	68 ± 1	-8 ± 1
O/C=C(\O)CCl	69 ± 1	-2 ± 1
Cl.O=C=CCO	72 ± 1	13 ± 1
OC1(O)CC1Cl	82 ± 2	8 ± 1
O=C/C(O)=C/Cl.[H][H]	92 ± 1	22 ± 1
O.OC=C=CCl	93 ± 1	31 ± 1


# COC[C@@H]1[C@@H]2C=C[C@@H]21
COCC1C=CC=C1	27 ± 2	-47 ± 1
CO/C=C\C1C=CC1	49 ± 1	-20 ± 1
COC/C=C1/C=CC1	61 ± 2	-19 ± 1
COCCC1=CC=C1	73 ± 2	15 ± 1


# C[C@@H]1CNN[C@]1(C)O
CC(=O)C(C)CNN	39 ± 1	7 ± 1
C=C(O)C(C)CNN	81 ± 1	16 ± 1